Calculated reactions, lowest barriers found (electronic energies, gas phase; reactants and products apart; machine-learned potential)

product, barrier, reaction energy (kcal/mol)

# C#CC(N)(O)C(=C)S
C=C=C(N)O.C=C=S	47.1 ± 0.6	21.0 ± 0.6
C#CC(=N)C(=C)S.O	49.8 ± 0.6	3.4 ± 0.6  (loss of water)
C#C.C=C(S)C(N)=O	57.6 ± 0.6	-5.2 ± 0.6  (loss of acetylene)
C#CC(N)(O)C(C)=S	58.2 ± 0.6	-6.4 ± 0.6  ([1,3] hydrogen shift)
C=C1SC(=C)C1(N)O	60.1 ± 0.6	-22.4 ± 0.6
OC12[NH2+][C-]1CCC2=S	66.3 ± 2.1	21.3 ± 0.6
C#CS.C=C=C(N)O	70.1 ± 0.6	36.8 ± 0.6
C=C(S)C1(N)OC1=C	73.3 ± 0.6	-3.3 ± 0.6

---

# C#CCC.CCO
C=C(CC)OCC	48.0 ± 0.3	-34.9 ± 0.3  (addition)
CC/C=C/OCC	51.8 ± 0.3	-30.4 ± 0.3  (addition)
CC/C=C(\O)CC	77.8 ± 0.3	-42.2 ± 0.3

---

# C=C/C(S)=C/C.C=CCPC
CPC[C@H]1CCC=C(S)[C@@H]1C	24.1 ± 0.8	-41.9 ± 0.8  ([4+2] cycloaddition)
C=CC(=S)C(C)CCCPC	27.2 ± 0.8	-23.9 ± 0.8  (addition)
C=CC(=S)[C@H](C)[C@@H](C)CPC	31.9 ± 0.8	-24.9 ± 0.8  (addition)
C=CCPCC/C=C(/S)CC	57.0 ± 2.1	-17.4 ± 0.8  (addition)

---

# CSCC(Cl)[SiH](C)C
CS/C=C/[SiH](C)C.Cl	53.5 ± 0.6	14.3 ± 0.6  (loss of hydrogen chloride)
CSC[C@H](C)[Si@H](C)Cl	54.5 ± 0.6	-29.9 ± 0.6
CS/C=C\[SiH](C)C.Cl	55.0 ± 0.6	15.6 ± 0.6  (loss of hydrogen chloride)
CSCC=[Si](C)C.Cl	74.9 ± 2.1	36.4 ± 0.6  (loss of hydrogen chloride)
C[SiH](C)CSCCCl	84.4 ± 0.6	-1.1 ± 0.6

---

# Br.C#C
C=CBr	42.0 ± 0.3	-32.5 ± 0.3  (addition)

---

# C#CP(C)C.C1=CCC=C1
CP(C)C1=C[C@H]2C=C[C@@H]1C2	18.9 ± 0.7	-30.9 ± 0.7  ([4+2] cycloaddition)
C=C(C1C=CC=C1)P(C)C	31.8 ± 0.7	-32.0 ± 0.7  (addition)
CP(C)/C=C/C1C=CC=C1	33.1 ± 0.7	-33.8 ± 0.7  (addition)

---

# C#C[SiH3].c1cc[nH]c1
[SiH3]C1=C[C@H]2C=C[C@@H]1N2	28.9 ± 0.6	0.0 ± 0.6  ([4+2] cycloaddition)
C#C[SiH2]C1C=CCN1	37.8 ± 0.6	0.1 ± 0.6  (addition)
[SiH3]C#CC1C=CCN1	50.6 ± 0.6	2.9 ± 0.6  (addition)
C=C([SiH3])C1C=CN=C1	50.6 ± 0.6	-11.8 ± 0.6  (addition)
[SiH3]/C=C/C1C=CN=C1	50.8 ± 0.6	-12.9 ± 0.6  (addition)
[SiH2]=C=CC1C=CNC1	52.0 ± 0.6	21.3 ± 0.6  (addition)
[SiH3]/C=C/n1cccc1	58.1 ± 0.6	-30.6 ± 0.6  (addition)

---

# CC(=O)CC(=O)CCC=O
CC1=CC(=O)CCC(O)O1	35.3 ± 0.4	3.2 ± 0.4
CC1(O)CC(=O)CC=CO1	38.1 ± 0.4	5.8 ± 0.4
CC(=O)/C=C1/CCC(O)O1	45.9 ± 0.4	2.0 ± 0.4
CC(=O)CC1=CCC(O)O1	45.9 ± 0.4	4.7 ± 0.4
C=C(O)CCC=O.C=C=O	55.4 ± 0.4	38.0 ± 0.4  (loss of ketene)
C=C1CC(O)(CCC=O)O1	58.8 ± 0.4	23.1 ± 0.4
C/C(O)=C\C(=O)CCC=O	60.8 ± 0.4	6.8 ± 0.4  ([1,3] hydrogen shift)
CC(=O)/C=C(\O)CCC=O	62.4 ± 0.4	-2.7 ± 0.4  ([1,3] hydrogen shift)
CC(=O)C/C(O)=C\CC=O	68.1 ± 0.4	10.8 ± 0.4  ([1,3] hydrogen shift)
C=C(O)CC(=O)CCC=O	71.7 ± 0.4	9.9 ± 0.4  ([1,3] hydrogen shift)
CC(=O)C/C(O)=C/CC=O	76.2 ± 0.4	9.0 ± 0.4  ([1,3] hydrogen shift)

---

# C#CCC(=O)O.CN
C#CCC(O)(O)NC	33.6 ± 0.6	-2.7 ± 0.6  (addition)
C#CCC(=O)NC.O	38.0 ± 0.6	-9.3 ± 0.6
C#CC.CN.O=C=O	39.1 ± 0.6	-9.0 ± 0.6  (loss of carbon dioxide)

---

# C#CC(OC=O)OCC
CCOC=C=COC=O	38.6 ± 0.4	-0.5 ± 0.4  ([3,3] sigmatropic shift)
C=C=COCC.O=C=O	47.0 ± 0.4	-20.4 ± 0.4  (loss of carbon dioxide)
C=C=COC=O.CC=O	49.2 ± 0.4	7.4 ± 0.4  (loss of acetaldehyde)
C#CC(O)OCC.[C-]#[O+]	67.3 ± 0.4	7.6 ± 0.4  (loss of carbon monoxide)
C#CC=O.CCOC=O	76.1 ± 0.4	8.1 ± 0.4

---

# C#CC=C.[SiH4]
C=C=CC[SiH3]	38.7 ± 0.4	-30.7 ± 0.3  (addition)
CC=C=C[SiH3]	41.7 ± 0.3	-34.9 ± 0.3  (addition)
C=CC(=C)[SiH3]	46.3 ± 0.4	-44.2 ± 0.4  (addition)
C=CC#C[SiH3].[H][H]	69.0 ± 0.3	-4.9 ± 0.3
C#CC(=C)[SiH3].[H][H]	76.9 ± 0.4	4.2 ± 0.3

---

# C#CC(F)F.[SiH4]
C=C([SiH3])C(F)F	46.2 ± 0.4	-49.2 ± 0.4  (addition)
FC(F)/C=C/[SiH3]	52.0 ± 2.0	-49.1 ± 0.4  (addition)
FC(F)C#C[SiH3].[H][H]	68.9 ± 0.4	-4.0 ± 0.4
C#CCF.F[SiH3]	72.3 ± 0.4	-45.0 ± 0.4
C#CC(F)(F)[SiH3].[H][H]	80.5 ± 0.5	11.2 ± 0.4